Easiest reactions found, calculated (gas phase, no zero-point energy; products apart; closed-shell steps only; from a machine-learned potential)

**O[C@H]1C[C@H]1c1ccc(F)cc1**

| product | reaction energy (eV) | barrier (eV) | kind |
|---|---|---|---|
| O=CC/C=C1/C=CC(F)=CC1 | 0.52 ± 0.03 | 1.63 ± 0.03 |  |
| O=CC/C=C1\C=CC(F)=CC1 | 0.59 ± 0.03 | 2.22 ± 0.04 |  |
| C=C(CO)c1ccc(F)cc1 | -0.32 ± 0.03 | 3.04 ± 0.03 |  |
| CC(C=O)c1ccc(F)cc1 | -0.80 ± 0.03 | 3.14 ± 0.03 |  |


**C#CC[C@H]1C[C@@H]1CCO**

| product | reaction energy (eV) | barrier (eV) | kind |
|---|---|---|---|
| C#CC[C@H]1C[C@@H]1C=C.O | 0.50 ± 0.02 | 3.15 ± 0.02 | loss of water |
| C#C/C=C/CCCCO | -0.33 ± 0.02 | 3.29 ± 0.09 |  |
| C#C/C=C/C(C)CCO | -0.41 ± 0.02 | 3.39 ± 0.09 |  |
| C#CCC(C)/C=C/CO | -0.31 ± 0.02 | 3.50 ± 0.09 |  |
| C#CC[C@H]1C[C@@H]1C.C=O | 0.80 ± 0.02 | 4.04 ± 0.02 | loss of formaldehyde |
| C=C1C[C@@H]2[C@@H](CCO)[C@H]12 | -0.28 ± 0.02 | 4.21 ± 0.09 |  |


**FC(F)(F)[C@H]1C[C@H]1[SiH3]**

| product | reaction energy (eV) | barrier (eV) | kind |
|---|---|---|---|
| FC(F)(F)CCC=[SiH2] | 0.51 ± 0.02 | 3.06 ± 0.09 |  |


**CO[C@H]1C[C@@H]1C(F)F**

| product | reaction energy (eV) | barrier (eV) | kind |
|---|---|---|---|
| CO/C(C)=C/C(F)F | -0.58 ± 0.02 | 3.09 ± 0.09 |  |
| COCCC=C(F)F | -0.05 ± 0.02 | 3.13 ± 0.03 |  |
| CO/C=C(/C)C(F)F | -0.41 ± 0.02 | 3.17 ± 0.09 |  |
| COC1C/C1=C/F.F | 1.45 ± 0.02 | 3.32 ± 0.02 | loss of hydrogen fluoride |
| COC/C=C/C(F)F | -0.18 ± 0.02 | 3.34 ± 0.09 |  |
| COC1C/C1=C\F.F | 1.45 ± 0.02 | 3.35 ± 0.03 | loss of hydrogen fluoride |
| [CH2-]/[O+]=C/CCC(F)F | 1.79 ± 0.02 | 3.37 ± 0.02 |  |
| CO.FC(F)C1C=C1 | 1.81 ± 0.02 | 3.56 ± 0.02 | loss of methanol |
| COC(C)C=C(F)F | -0.14 ± 0.02 | 3.81 ± 0.09 |  |


**FC(F)C1CC1**

| product | reaction energy (eV) | barrier (eV) | kind |
|---|---|---|---|
| C=CCC(F)F | -0.25 ± 0.02 | 3.13 ± 0.09 |  |
| C=C(C)C(F)F | -0.31 ± 0.02 | 3.20 ± 0.09 |  |
| F.FC=C1CC1 | 1.42 ± 0.02 | 3.34 ± 0.02 | loss of hydrogen fluoride |
| F/C=C/CCF | 0.15 ± 0.02 | 3.57 ± 0.02 |  |


**c1coc(C2CC2)c1**

| product | reaction energy (eV) | barrier (eV) | kind |
|---|---|---|---|
| C/C=C/c1ccco1 | -0.46 ± 0.01 | 2.71 ± 0.09 |  |
| C=CCc1ccco1 | -0.20 ± 0.01 | 2.72 ± 0.09 |  |
| C=C/C=C1\CC=CO1 | 0.29 ± 0.01 | 3.24 ± 0.01 |  |
| C1=CC2CCC=C1O2 | 1.51 ± 0.01 | 3.28 ± 0.01 | [1,5] shift of a group |
| C=C=CC(=O)C1CC1 | 1.00 ± 0.02 | 3.91 ± 0.01 |  |
| C1=C[C@@]2(OC1)[C@H]1C[C@H]12 | 1.72 ± 0.01 | 3.99 ± 0.01 |  |
| O/C=C\C=C=C1CC1 | 1.95 ± 0.01 | 4.06 ± 0.01 |  |
| C1=CC(=C2CC2)OC1 | 1.14 ± 0.01 | 4.16 ± 0.01 | [1,5] hydrogen shift |


**c1csc(C2CC2)c1**

| product | reaction energy (eV) | barrier (eV) | kind |
|---|---|---|---|
| C=CCc1cccs1 | -0.22 ± 0.02 | 2.61 ± 0.09 |  |
| C/C=C/c1cccs1 | -0.47 ± 0.02 | 2.66 ± 0.09 |  |
| C=C(C)c1cccs1 | -0.48 ± 0.02 | 3.11 ± 0.09 |  |
| C=C/C=C1\CC=CS1 | 0.37 ± 0.02 | 3.18 ± 0.02 |  |
| S=CC=C=CC1CC1 | 1.99 ± 0.02 | 3.35 ± 0.02 |  |
| C1=CC2CCC=C1S2 | 1.78 ± 0.02 | 3.70 ± 0.09 | [1,5] shift of a group |
| C1=C[C@@]2(SC1)[C@H]1C[C@H]12 | 1.71 ± 0.02 | 4.23 ± 0.02 |  |
| C1=CC(=C2CC2)SC1 | 1.09 ± 0.02 | 4.41 ± 0.03 | [1,5] hydrogen shift |
| S/C=C\C=C=C1CC1 | 2.51 ± 0.02 | 4.55 ± 0.02 |  |
| C=C=CC(=S)C1CC1 | 1.78 ± 0.02 | 4.57 ± 0.03 |  |


**CC(=O)C[C@H]1C[C@@H]1c1ccc(F)cc1**

| product | reaction energy (eV) | barrier (eV) | kind |
|---|---|---|---|
| C=C(CCC(C)=O)c1ccc(F)cc1 | -0.32 ± 0.04 | 3.16 ± 0.10 |  |


**CN(C)[C@H]1C[C@H]1[SiH3]**

| product | reaction energy (eV) | barrier (eV) | kind |
|---|---|---|---|
| CN(C)C/C=C\[SiH3] | -0.03 ± 0.02 | 2.59 ± 0.02 |  |
| C=C([SiH3])CN(C)C | -0.19 ± 0.02 | 2.96 ± 0.02 |  |
| [CH2-][NH+](C)C1CC1[SiH3] | 2.72 ± 0.02 | 3.53 ± 0.02 | [1,2] hydrogen shift |
| CN(C[SiH3])C1CC1 | 0.20 ± 0.02 | 4.20 ± 0.02 |  |


**CC(C)[C@H]1C[C@@H]1Oc1ccccc1**

| product | reaction energy (eV) | barrier (eV) | kind |
|---|---|---|---|
| CC(C)CCC1OC2=CC=CC=C21 | 0.15 ± 0.02 | 3.95 ± 0.09 |  |


**CN(C)[C@H]1C[C@H]1CN**

| product | reaction energy (eV) | barrier (eV) | kind |
|---|---|---|---|
| CN(C)C/C=C\CN | -0.15 ± 0.02 | 2.89 ± 0.03 |  |
| C=C(CN)CN(C)C | -0.27 ± 0.02 | 3.02 ± 0.02 |  |
| C=CC(CN)N(C)C | -0.18 ± 0.02 | 3.18 ± 0.02 |  |
| CN(C)C1C[C-]1C[NH3+] | 3.13 ± 0.02 | 3.18 ± 0.02 | [1,3] hydrogen shift |
| CC(/C=C/N)N(C)C | -0.43 ± 0.02 | 3.23 ± 0.03 |  |
| C/C(=C/N(C)C)CN | -0.31 ± 0.02 | 3.27 ± 0.02 |  |


**CC(C)(C)[C@H]1C[C@@H]1N**

| product | reaction energy (eV) | barrier (eV) | kind |
|---|---|---|---|
| CC(C)(C)/C=C/CN | -0.24 ± 0.02 | 2.96 ± 0.02 |  |
| CC(C)(C)[C-]1CC1[NH3+] | 3.13 ± 0.02 | 3.20 ± 0.02 | [1,3] hydrogen shift |
| C/C(=C/N)C(C)(C)C | -0.28 ± 0.02 | 3.23 ± 0.09 |  |